Computed activation energies (gas phase, no zero-point energy; relative to separate molecules; machine-learned potential, ±0.03 eV)

{
  "reactant": "[BH3-]O[N+](=O)c1ccc(CN)cc1",
  "reactions_ev": [
    {
      "product": "BO/[N+]([O-])=C1/C=CC(CN)=CC1",
      "barrier": 1.29,
      "type": "[1,5] hydrogen shift"
    }
  ]
}

{
  "reactant": "CC(=C=S)[C@@]1([C@H](C)[SiH3])CO1",
  "reactions_ev": [
    {
      "product": "C/C=C(/CO[SiH3])C(C)=C=S",
      "barrier": 0.99
    },
    {
      "product": "CC1=C(C(C)[SiH3])COC1=S",
      "barrier": 1.34,
      "type": "[1,3] shift of a group"
    },
    {
      "product": "C/C(C=S)=C(/C=O)C(C)[SiH3]",
      "barrier": 1.56
    },
    {
      "product": "CC1=C(C(C)[SiH3])OCC1=S",
      "barrier": 1.94,
      "type": "[1,3] shift of a group"
    },
    {
      "product": "CC(=C=S)/C(CO)=C(/C)[SiH3]",
      "barrier": 2.51
    }
  ]
}

{
  "reactant": "C1=CCC=C1.COC(=O)/C=C/CN",
  "reactions_ev": [
    {
      "product": "COC(=O)[C@@H]1[C@@H](CN)[C@H]2C=C[C@@H]1C2",
      "barrier": 0.63,
      "type": "[4+2] cycloaddition"
    },
    {
      "product": "COC(=O)[C@@H]1[C@@H](CN)[C@@H]2C=C[C@H]1C2",
      "barrier": 0.64,
      "type": "[4+2] cycloaddition"
    }
  ]
}

{
  "reactant": "CN1NC(Br)=C1C#N",
  "reactions_ev": [
    {
      "product": "C/N=C(\\C#N)C(=N)Br",
      "barrier": 0.96,
      "type": "ring opening"
    },
    {
      "product": "C[N+]1=NC(Br)[C-]1C#N",
      "barrier": 1.87,
      "type": "[1,2] hydrogen shift"
    },
    {
      "product": "C=NNC(Br)=C=C=N",
      "barrier": 2.98
    },
    {
      "product": "C=NC(C#N)C(=N)Br",
      "barrier": 3.5
    }
  ]
}